Isomers by computed energy, kcal/mol (gas phase, electronic energies; best shapes found; from a machine-learned potential)

| isomer | energy |
|---|---|
| C=C[C@H](C)C1([Si@@](C)(O)S)CC1 | 0.0 |
| C[C@H]1CC[C@H](S)[Si@H](O)C12CC2 | 9.8 ± 0.8 |
| C[C@H]1CCSC[Si@H](O)C12CC2 | 13.5 ± 0.8 |
| C[C@H]1CC[C@H]2C[C@]21[Si@@H](O)CS | 15.2 ± 0.8 |
| C[C@H]1CCO[Si@@H](CS)C12CC2 | 22.8 ± 0.8 |
| C=C[C@H](C)[C@@H](C=C)[Si@@H](O)CS | 28.4 ± 0.8 |
| C=C[C@H](C)C1([Si@@H](O)CS)CC1 | 31.1 ± 0.8 |

---

| isomer | energy |
|---|---|
| CN1CC(=O)CNC1=O | 0.0 |
| CN1CC(=O)CN=C1O | 14.7 ± 0.6 |
| CNCC(=O)CN=C=O | 19.8 ± 0.6 |
| COC1=NCC(=O)CN1 | 20.0 ± 0.6 |
| C=NC(=O)N(C)CC=O | 26.9 ± 0.7 |
| CN1CC([O-])=C[NH2+]C1=O | 47.9 ± 0.6 |

---

| isomer | energy |
|---|---|
| C=C(C)COC(C)=O | 0.0 |
| CC1=CC(C)(O)OC1 | 5.4 ± 0.3 |
| CC1=CC(C)(O)CO1 | 7.6 ± 0.3 |
| CC(=O)/C=C(/C)CO | 8.4 ± 0.3 |
| C[C@H]1CO[C@]2(C)O[C@H]12 | 18.8 ± 0.3 |
| C=C(O)/C=C(/C)CO | 21.6 ± 0.3 |
| C[C@]12CO[C@@]1(C)[C@H]2O | 44.5 ± 0.3 |

---

| isomer | energy |
|---|---|
| COC1=NCCCC1N | 0.0 |
| CCC/N=C(\C=N)OC | 18.3 ± 0.6 |
| CO/C=N/CCCC=N | 19.0 ± 0.6 |
| C=N/C(OC)=C(/N)CC | 23.6 ± 0.6 |
| CO[C@]12NCCC[C@H]1N2 | 24.8 ± 0.6 |
| C=C[C@H](N)[C@H](N=C)OC | 35.1 ± 0.6 |
| C=CCN/C(=C/N)OC | 35.9 ± 0.6 |

---

| isomer | energy |
|---|---|
| C[C@]1(N)CCCC[C@@H]1O | 0.0 |
| C=C[C@](C)(N)[C@@H](O)CC | 19.5 ± 0.6 |
| CC[C@H](O)[C@]1(N)C[C@H]1C | 25.5 ± 0.6 |
| C=C[C@]([CH2-])([NH3+])[C@@H](O)CC | 88.5 ± 0.6 |

---

| isomer | energy |
|---|---|
| C1C[C@H]2CO[C@@H](C1)O2 | 0.0 |
| C[C@H]1C[C@H]2OC[C@@H]1O2 | 6.6 ± 0.3 |
| C=CCC1OCCO1 | 21.7 ± 0.3 |
| C=CCC(O)OC=C | 25.7 ± 0.3 |
| C=CC1COCCO1 | 27.4 ± 0.3 |
| C1CO[C@H]2C[C@H]2CO1 | 33.8 ± 0.3 |